Computed reactions, easiest found (gas phase, electronic energies; reactants and products apart; closed-shell steps only; machine-learned potential)

CCC(NSCF)N(C)CC
  CC/C=N\SCF.CCNC   reaction energy 13.5 ± 0.8 kcal/mol; activation energy 48.0 ± 0.8 kcal/mol
  CC/C=N/SCF.CCNC   reaction energy 12.8 ± 0.8 kcal/mol; activation energy 48.6 ± 0.8 kcal/mol
  CCC(N)N(C)CC.FC=S   reaction energy 8.7 ± 0.8 kcal/mol; activation energy 56.9 ± 0.8 kcal/mol

* * *

COCC1CNCC=C1C
  C.C1=C2COCC2CNC1   reaction energy 3.9 ± 0.7 kcal/mol; activation energy 103.0 ± 2.1 kcal/mol
  C[C@@H]1[C@@H]2CNC[C@H]1COC2   reaction energy -17.7 ± 0.7 kcal/mol; activation energy 104.5 ± 0.8 kcal/mol
  C=NC/C=C(/C)CCOC   reaction energy 17.6 ± 0.7 kcal/mol; activation energy 107.9 ± 0.7 kcal/mol
  C=NCC(COC)C(=C)C   reaction energy 17.3 ± 0.7 kcal/mol; activation energy 112.0 ± 2.1 kcal/mol

* * *

C=C1C=CBO1.CNOCCO
  CNOCCOC1(C)C=CBO1   reaction energy -14.0 ± 0.8 kcal/mol; activation energy 55.1 ± 0.8 kcal/mol

* * *

C[C@@]1(N)NCC[C@@](O)(CF)O1
  CC(=N)NCCC(=O)CF.O   reaction energy 17.2 ± 0.8 kcal/mol; activation energy 47.9 ± 0.8 kcal/mol
  CC(N)(O)NCCC(=O)CF   reaction energy 12.6 ± 0.8 kcal/mol; activation energy 51.9 ± 0.8 kcal/mol
  CC1(N)NCC=C(CF)O1.O   reaction energy 20.7 ± 0.8 kcal/mol; activation energy 78.1 ± 0.8 kcal/mol
  CC(N)(O)NC/C=C(\O)CF   reaction energy 17.3 ± 0.8 kcal/mol; activation energy 85.3 ± 0.8 kcal/mol
  C.N=C1NCCC(O)(CF)O1   reaction energy 11.4 ± 0.8 kcal/mol; activation energy 88.5 ± 0.8 kcal/mol

* * *

C=CC[Si](C)(C)Cl
  C=CC.C=[Si](C)Cl   reaction energy 57.6 ± 0.5 kcal/mol; activation energy 62.1 ± 0.5 kcal/mol
  C[Si]1(C)CC1CCl   reaction energy 49.5 ± 0.5 kcal/mol; activation energy 73.7 ± 0.5 kcal/mol
  C=CC=[Si](C)C.Cl   reaction energy 75.0 ± 0.5 kcal/mol; activation energy 77.1 ± 0.5 kcal/mol
  C/C=C\[Si](C)(C)Cl   reaction energy 0.4 ± 0.5 kcal/mol; activation energy 79.5 ± 0.5 kcal/mol
  C=CC[Si](=C)C.Cl   reaction energy 81.2 ± 0.5 kcal/mol; activation energy 80.5 ± 0.5 kcal/mol
  C=CC[SiH](C)CCl   reaction energy 44.9 ± 0.5 kcal/mol; activation energy 100.6 ± 0.5 kcal/mol
  C[Si]1(Cl)CCCC1   reaction energy -11.2 ± 0.5 kcal/mol; activation energy 102.1 ± 0.5 kcal/mol

* * *

C1C[C@@H]2CC[C@@H]2O1
  OCCC1C=CC1   reaction energy 16.7 ± 0.3 kcal/mol; activation energy 73.2 ± 0.3 kcal/mol
  C=C[C@@H]1CC[C@@H]1O   reaction energy 9.8 ± 0.3 kcal/mol; activation energy 84.7 ± 0.3 kcal/mol
  C1=CCOCCC1   reaction energy 0.5 ± 0.3 kcal/mol; activation energy 99.7 ± 0.3 kcal/mol